[R]C1C=CCC1 with ethanol (addition): computed barriers for 9 substituents R (gas phase, electronic energies; relative to separate molecules; closed-shell steps only; lowest routes found; machine-learned potential)

R = methylthio: CCO.CSC1C=CCC1 → CCO[C@@H]1CCC[C@H]1SC

| R | barrier (kcal/mol) | reaction energy (kcal/mol) |
|---|---|---|
| silyl | 51.4 ± 0.6 | -15.2 ± 0.6 |
| methylthio | 53.0 ± 0.7 | -15.4 ± 0.7 |
| acetoxy | 55.1 ± 0.5 | -16.1 ± 0.5 |
| carbamoyl | 55.1 ± 0.8 | -17.0 ± 0.8 |
| hydroxy | 55.2 ± 0.4 | -15.4 ± 0.4 |
| methoxy | 57.3 ± 0.4 | -16.5 ± 0.4 |
| ethynyl | 57.5 ± 0.4 | -16.8 ± 0.4 |
| 4-pyridyl | 57.5 ± 1.0 | -16.1 ± 1.0 |
| aminomethyl | 57.6 ± 0.7 | -15.7 ± 0.7 |